Computed reactions and barriers (electronic energies, gas phase; products apart; from a machine-learned potential)

C=C[C@:1]1(Br)N([C@@H](C)P)[S:2]1 → C=C/[C:1](Br)=[N+](/C(C)P)[S-:2] (ring opening): broken C1-S2; Ea = 25.6 ± 2.1 kcal/mol, ΔE -5.7 ± 0.6 kcal/mol

C=C[C@@]1(Br)[S:1][N:2]1[C@@H](C)[PH2:3] → C=CC(Br)([S-:1])[NH+:2]1C(C)[PH:3]1 (rearrangement): broken S1-N2, P3-H4; formed N2-P3, N2-H4; Ea = 36.0 ± 0.6 kcal/mol, ΔE -0.8 ± 0.6 kcal/mol

C=C[C@@:1]1([Br:2])[S:3][N:4]1[C@@H](C)P → C=C[C:1](=[S:3])[N:4](C(C)P)[Br:2] (rearrangement): broken C1-Br2, S3-N4; formed Br2-N4; Ea = 44.0 ± 2.1 kcal/mol, ΔE -5.9 ± 0.6 kcal/mol

---

S=[C:1]=C1[S:2][C:3]12CO2 → S=[C:1]1/C(=[C:3]2/CO2)[S:2]1 ([1,3] shift of a group): broken S2-C3; formed C1-S2; Ea = 18.7 ± 2.1 kcal/mol, ΔE -1.9 ± 0.5 kcal/mol

S=[C:1]=C1[S:2][C:3]12CO2 → S=[C:1]1/C(=[C:3]2\CO2)[S:2]1 ([1,3] shift of a group): broken S2-C3; formed C1-S2; Ea = 24.9 ± 2.1 kcal/mol, ΔE -3.3 ± 0.5 kcal/mol

S=C=[C:1]1S[C:2]12CO2 → [S-]C#[C:1]/[S+]=[C:2]1\CO1 (ring opening): broken C1-C2; Ea = 35.8 ± 0.7 kcal/mol, ΔE 25.1 ± 0.6 kcal/mol

---

C/C(C#[N:1])=C(\CN)[NH2:2] → CC(=C=[NH:1])C(CN)=[NH:2] ([1,5] hydrogen shift): broken N2-H3; formed N1-H3; Ea = 54.8 ± 0.6 kcal/mol, ΔE 24.7 ± 0.6 kcal/mol

C/[C:1](=C(/N)CN)[C:2]#[N:3] → C/[C:1](=C(/N)CN)[N+:3]#[C-:2] ([1,2] shift of a group): broken C1-C2; formed C1-N3; Ea = 57.2 ± 0.6 kcal/mol, ΔE 22.9 ± 0.6 kcal/mol

N#C/C(=C(\N)[CH2:2][NH2:3])[CH3:1] → N#CC(C(N)=[CH2:2])=[CH2:1].[NH3:3] (loss of ammonia): broken C1-H4, C2-N3; formed N3-H4; Ea = 67.3 ± 0.6 kcal/mol, ΔE 19.4 ± 0.6 kcal/mol

C/[C:1](C#N)=[C:2](/N)C[NH2:3] → C[C@H:1](C#N)[C@:2]1(N)C[NH:3]1 (rearrangement): broken N3-H4; formed C1-H4, C2-N3; Ea = 69.2 ± 0.6 kcal/mol, ΔE 17.6 ± 0.6 kcal/mol

---

CC(=O)/[CH:1]=C\C=[S:2] → CC(=O)[CH:1]1C=C[S:2]1 (ring closure (ring of 4)): formed C1-S2; Ea = 33.7 ± 0.5 kcal/mol, ΔE 4.1 ± 0.5 kcal/mol